Computed reactions, easiest found (gas phase, electronic energies; products apart; ±0.6 kcal/mol)

**C=NOC1(C)C=CN1C**

| product | barrier (kcal/mol) | reaction energy (kcal/mol) | kind |
|---|---|---|---|
| C=NO/C(C)=C/C=N/C | 20 | -21 | ring opening |
| C=NO/C(C)=C\C=N\C | 31 | -21 | ring opening |
| CC1=CC(CN=O)N1C | 51 | 3 | [3,3] sigmatropic shift |

**C#C[C@H]1CCC[C@@H](OP(=O)(O)O)C1**

| product | barrier (kcal/mol) | reaction energy (kcal/mol) | kind |
|---|---|---|---|
| C#CC1CC=CCC1.O=P(O)(O)O | 47 | 17 |  |